Easiest calculated reactions found for O=C1C=C(CO)C(=O)N1, by partner (electronic energies, gas phase; relative to separate molecules; ±0.8 kcal/mol)

| partner | products | barrier (kcal/mol) | reaction energy (kcal/mol) |
|---|---|---|---|
| hydroxyborane | O=C1C=C(CO)C(OBO)N1 | 15.6 | -40.1 |
| phosphaethene | CPC1C(=O)NC(=O)/C1=C/O | 15.9 | -40.1 |
| 1,3-butadiene | O=C1NC(=O)[C@@]2(CO)CC=CC[C@@H]12 | 18.1 | -45.8 |
| methylamine | CNC1(CO)CC(=O)NC1=O | 30.3 | -22.5 |
| formic acid | O=COC1(CO)CC(=O)NC1=O | 34.3 | -13.5 |
| hydrogen cyanide | N=CC1C(=O)NC(=O)/C1=C/O | 35.3 | -14.7 |